Calculated reactions, lowest barriers found (electronic energies, gas phase; reactants and products apart; closed-shell steps only)

Start: C[C@H]1O[C@@H]1OCF
  CC(O)[C]OCF   barrier 59.6 ± 0.5 kcal/mol, ΔE 37.4 ± 0.5 kcal/mol
  CC(C=O)OCF   barrier 60.3 ± 0.5 kcal/mol, ΔE -14.8 ± 0.5 kcal/mol
  CC(=O)COCF   barrier 61.2 ± 0.5 kcal/mol, ΔE -19.0 ± 0.5 kcal/mol
  C=CC(O)OCF   barrier 64.3 ± 0.5 kcal/mol, ΔE -7.6 ± 0.5 kcal/mol
  CCC(=O)OCF   barrier 69.8 ± 2.1 kcal/mol, ΔE -38.2 ± 0.5 kcal/mol
  C=O.C[C@H]1O[C@@H]1F   barrier 78.1 ± 0.5 kcal/mol, ΔE 17.3 ± 0.5 kcal/mol  (loss of formaldehyde)

Start: CC1=NCC1N
  C=N/C(C)=C/N   barrier 27.4 ± 0.4 kcal/mol, ΔE -3.0 ± 0.4 kcal/mol  (ring opening)
  C=N/C(C)=C\N   barrier 43.9 ± 0.4 kcal/mol, ΔE -2.9 ± 0.4 kcal/mol  (ring opening)
  C=CN.CC#N   barrier 55.1 ± 2.0 kcal/mol, ΔE -6.2 ± 0.4 kcal/mol  (retro-[2+2] cycloaddition)
  C/C=N/CC=N   barrier 58.5 ± 2.0 kcal/mol, ΔE -6.0 ± 0.4 kcal/mol
  C=C1NCC1N   barrier 74.5 ± 0.4 kcal/mol, ΔE 5.2 ± 0.4 kcal/mol  ([1,3] hydrogen shift)
  C/N=C(/C)C=N   barrier 89.2 ± 0.4 kcal/mol, ΔE -5.0 ± 0.4 kcal/mol

Start: C=C1CB1C.CN1CC(O)=N1
  CB1CC1CN1C(O)=CN1C   barrier 35.5 ± 0.8 kcal/mol, ΔE -11.8 ± 0.8 kcal/mol  (addition)